Calculated barriers (gas phase, electronic energies; closed-shell steps only)

Start: C/C=C(/Br)C(C)SCC
1. C/C=C(\Br)CC.CC=S; Ea = 40.4 ± 0.6 kcal/mol
2. C=C/C(Br)=C\C.CCS; Ea = 58.4 ± 2.1 kcal/mol

Start: CCC1(C)C=CC(=S)C(C)=C1
1. CCC1(C)C=C=C(S)C(C)=C1; Ea = 72.2 ± 0.8 kcal/mol  ([1,3] hydrogen shift)
2. C=C1C(=S)C[C@@H]2[C@H]1[C@]2(C)CC; Ea = 97.2 ± 0.8 kcal/mol

Start: CC(C)(CON)ON
1. CC(C)=CON.NO; Ea = 66.5 ± 0.6 kcal/mol

Start: C/C=N/C(COF)/N=N/O
1. C/C=N/C(COF)NN=O; Ea = 34.0 ± 0.7 kcal/mol  ([1,3] hydrogen shift)
2. C/C=N/[C]/N=N/O.C=O.F; Ea = 39.0 ± 2.1 kcal/mol
3. C/C=N/C(C=O)/N=N/O.F; Ea = 42.0 ± 0.7 kcal/mol  (loss of hydrogen fluoride)
4. C=O.CC(F)/N=C/N=N/O; Ea = 42.7 ± 2.1 kcal/mol  (loss of formaldehyde)
5. C=O.CC(F)/N=C\N=N\O; Ea = 43.5 ± 2.2 kcal/mol  (loss of formaldehyde)
6. CC#N.ON/N=C/COF; Ea = 51.2 ± 0.7 kcal/mol